Calculated reactions, lowest barriers found (electronic energies, gas phase; reactants and products apart; closed-shell steps only; ±0.5 kcal/mol)

C/C=N/CBr.C=C(O)SCF
→ CC(CC(=O)SCF)NCBr: activation energy 15 kcal/mol, ΔE -37 kcal/mol
→ C=C(OC(C)NCBr)SCF: activation energy 30 kcal/mol, ΔE -7 kcal/mol
→ C=CN(CBr)C(C)(O)SCF: activation energy 43 kcal/mol, ΔE -16 kcal/mol
→ C=CN(CBr)CC(O)SCF: activation energy 56 kcal/mol, ΔE -12 kcal/mol

CC/C(C)=C(/CO)N(C)C
→ CCC(C)C(C[O-])=[N+](C)C: activation energy 46 kcal/mol, ΔE 36 kcal/mol
→ C=C(CC)C(=C)N(C)C.O: activation energy 65 kcal/mol, ΔE 3 kcal/mol

CN=C=NOC.FC/N=C\Br
→ CO/N=C/N(C)C(Br)/N=C/F: activation energy 33 kcal/mol, ΔE -36 kcal/mol

CCS/C(C#N)=C/F
→ CC=S.N=C=C=CF: activation energy 67 kcal/mol, ΔE 59 kcal/mol
→ CCS/C=C(/F)C#N: activation energy 97 kcal/mol, ΔE 3 kcal/mol

C=C(C)C1=C=C(Cl)SCN1
→ C=C(C)C#CC(=S)Cl.C=N: activation energy 32 kcal/mol, ΔE 20 kcal/mol
→ C=C(C)C(=N)C#CCl.C=S: activation energy 44 kcal/mol, ΔE 28 kcal/mol
→ C=C(C)C1(Cl)C#CSCN1: activation energy 50 kcal/mol, ΔE 19 kcal/mol

NC(O)CC(F)F
→ N.O=CCC(F)F: activation energy 41 kcal/mol, ΔE 13 kcal/mol
→ N=CCC(F)F.O: activation energy 56 kcal/mol, ΔE 14 kcal/mol
→ N/C=C\C(F)F.O: activation energy 59 kcal/mol, ΔE 15 kcal/mol
→ N/C=C/C(F)F.O: activation energy 60 kcal/mol, ΔE 15 kcal/mol
→ [NH3+]C(O)[CH-]C(F)F: activation energy 69 kcal/mol, ΔE 63 kcal/mol
→ F.NC(O)/C=C/F: activation energy 69 kcal/mol, ΔE 24 kcal/mol
→ F.NC(O)/C=C\F: activation energy 71 kcal/mol, ΔE 24 kcal/mol
→ CC(F)F.NC=O: activation energy 72 kcal/mol, ΔE -1 kcal/mol

CC(N)(O)Cc1ccc(C#N)cc1
→ CC(=O)Cc1ccc(C#N)cc1.N: activation energy 40 kcal/mol, ΔE 9 kcal/mol
→ CC(=N)Cc1ccc(C#N)cc1.O: activation energy 54 kcal/mol, ΔE 13 kcal/mol
→ CC(N)=O.Cc1ccc(C#N)cc1: activation energy 67 kcal/mol, ΔE -1 kcal/mol
→ N#CC1=C[C@H]2C[C@@](N)(O)CC2=CC1: activation energy 99 kcal/mol, ΔE 20 kcal/mol

N#CC(N)(O)CBr
→ NC(=O)CBr.[C-]#[NH+]: activation energy 39 kcal/mol, ΔE 14 kcal/mol
→ N.N#CC(=O)CBr: activation energy 39 kcal/mol, ΔE 15 kcal/mol
→ N#CCC(N)(O)Br: activation energy 48 kcal/mol, ΔE -6 kcal/mol
→ N#CC(N)(Br)CO: activation energy 55 kcal/mol, ΔE 2 kcal/mol
→ N#CC(=N)CBr.O: activation energy 61 kcal/mol, ΔE 13 kcal/mol
→ CBr.N#CC(=N)O: activation energy 101 kcal/mol, ΔE 13 kcal/mol

CC(N)(O)O
→ CC(N)=O.O: activation energy 37 kcal/mol, ΔE -3 kcal/mol
→ CC(=O)O.N: activation energy 37 kcal/mol, ΔE -4 kcal/mol
→ CC(=N)O.O: activation energy 51 kcal/mol, ΔE 7 kcal/mol
→ C.NC(=O)O: activation energy 74 kcal/mol, ΔE -11 kcal/mol
→ C=C(O)O.N: activation energy 85 kcal/mol, ΔE 23 kcal/mol
→ C.N=C(O)O: activation energy 95 kcal/mol, ΔE 8 kcal/mol

CC(C)(O)SS
→ CC(C)=O.SS: activation energy 47 kcal/mol, ΔE 13 kcal/mol
→ CC(C)(S)SO: activation energy 65 kcal/mol, ΔE 16 kcal/mol
→ CSC(C)=O.S: activation energy 70 kcal/mol, ΔE 8 kcal/mol
→ C=C(C)SS.O: activation energy 74 kcal/mol, ΔE 17 kcal/mol
→ C.CC(=O)SS: activation energy 88 kcal/mol, ΔE 6 kcal/mol

C=CCC1=C(O)CO1
→ C=CCC(=O)C(=C)O: activation energy 30 kcal/mol, ΔE -36 kcal/mol
→ C[C@H]1C[C@@]12OCC2=O: activation energy 43 kcal/mol, ΔE -13 kcal/mol
→ C[C@H]1C[C@@]12OC=C2O: activation energy 54 kcal/mol, ΔE 10 kcal/mol
→ C[C@H]1C[C@]12OC=C2O: activation energy 58 kcal/mol, ΔE 10 kcal/mol
→ C=CCC1OCC1=O: activation energy 62 kcal/mol, ΔE -17 kcal/mol
→ C#C.C=C1OCC1O: activation energy 69 kcal/mol, ΔE 32 kcal/mol

CCOC#CCC=O
→ C=C.O=C=CCC=O: activation energy 34 kcal/mol, ΔE -12 kcal/mol
→ CCOc1ccco1: activation energy 47 kcal/mol, ΔE -41 kcal/mol
→ CCOC1=C=CCO1: activation energy 51 kcal/mol, ΔE 8 kcal/mol